Easiest reactions found, calculated (electronic energies, gas phase; products apart)

CCOc1ncon1

| product | reaction energy (kcal/mol) | barrier (kcal/mol) | kind |
|---|---|---|---|
| C=C.O=c1nco[nH]1 | +24 ± 1 | 51 ± 1 | loss of ethylene |
| CCn1ocnc1=O | -3 ± 1 | 65 ± 1 | [1,3] shift of a group |
| C=C.Oc1ncon1 | +19 ± 1 | 66 ± 1 | loss of ethylene |
| C1CN2OCN=C2O1 | +24 ± 1 | 100 ± 1 |  |

* * *

C#C[C@]12C[C@H]1[C@@H](C)[C@@]2(O)S

| product | reaction energy (kcal/mol) | barrier (kcal/mol) | kind |
|---|---|---|---|
| C#C[C@]12C[C@H]1[C@@H](C)C2=S.O | +11 ± 1 | 39 ± 1 | loss of water |
| C=C=C1C[C@H]1[C@@H](C)C(=O)S | -11 ± 1 | 41 ± 1 |  |
| C=C=C1C[C@H]1[C@@H](C)C(O)=S | -9 ± 1 | 42 ± 1 |  |
| C#C[C@]12C[C@H]1[C@@H](C)C2=O.S | +9 ± 1 | 45 ± 1 | loss of hydrogen sulfide |
| C#C[C@]1(C(O)=S)C[C@H]1CC | -16 ± 1 | 62 ± 1 |  |
| C=C=C1CC=C(C)C1(O)S | -29 ± 1 | 63 ± 1 |  |
| C#C/C(C/C=C\C)=C(\O)S | -12 ± 1 | 65 ± 2 |  |

* * *

N=N/C(=N\N)C(O)=C=O

| product | reaction energy (kcal/mol) | barrier (kcal/mol) | kind |
|---|---|---|---|
| N#[N+]C(=N\N)/C(O)=C/[O-] | +5 ± 2 | 22 ± 1 | [1,5] hydrogen shift |
| N/N=C1\C(=O)C(=O)N1N | -22 ± 1 | 46 ± 1 |  |

* * *

CN(N)C[SiH3]

| product | reaction energy (kcal/mol) | barrier (kcal/mol) | kind |
|---|---|---|---|
| C=NC.N[SiH3] | -21 ± 1 | 44 ± 1 |  |
| C/N=C/[SiH3].N | -9 ± 1 | 65 ± 1 | loss of ammonia |
| CN1C[SiH2]N1.[H][H] | +19 ± 1 | 68 ± 1 | loss of hydrogen |
| C=NC[SiH3].N | -9 ± 1 | 74 ± 1 | loss of ammonia |
| NN1C[SiH2]C1.[H][H] | +31 ± 1 | 89 ± 1 | loss of hydrogen |

* * *

C/C(=N\C(=O)F)OC#N

| product | reaction energy (kcal/mol) | barrier (kcal/mol) | kind |
|---|---|---|---|
| CC(=O)N(C#N)C(=O)F | -18 ± 1 | 34 ± 1 | [1,3] shift of a group |
| C=C(/N=C(\O)F)OC#N | +19 ± 1 | 37 ± 1 | [1,5] hydrogen shift |
| CC(F)(N=C=O)OC#N | -4 ± 1 | 39 ± 1 | [1,3] shift of a group |
| C=C(N=C=O)OC#N.F | +18 ± 1 | 49 ± 1 | loss of hydrogen fluoride |

* * *

CC[C@H](C)[C@H]1CS[C@@]1(C)O

| product | reaction energy (kcal/mol) | barrier (kcal/mol) | kind |
|---|---|---|---|
| CC[C@H](C)[C@@H](CS)C(C)=O | -7 ± 1 | 38 ± 1 |  |